Calculated reactions (gas phase, no zero-point energy)

C1O[C@@H:1]2[N:2]=[N:3][C@@H:4]2S1>>C1O[CH:1]=[CH:4]S1.[N:2]#[N:3]
broken C1–N2, N3–C4
barrier 1.33 ± 0.09 eV

N1=[N:2][C@H]2O[CH2:1][S:4][C@@H:3]12>>N1=[CH:3]C(O[CH:1]=[S:4])[NH:2]1
broken C1–H5, C3–S4; formed N2–H5
barrier 1.97 ± 0.02 eV

N1=[N:4][C@@H]2S[CH2:1][O:2][C@H:3]12>>N1=[CH:3]C(S[CH:1]=[O:2])[NH:4]1
broken C1–H5, O2–C3; formed N4–H5
barrier 2.24 ± 0.03 eV

NC1CCC=[C:1]=C1[SH:2]>>NC1CCC=[CH:1]C1=[S:2]
broken S2–H3; formed C1–H3
barrier 1.19 ± 0.02 eV

S[C:4]1=C=[CH:3]CC[CH:2]1[NH2:1]>>S[C:4]#C[CH2:3]CC[CH:2]=[NH:1]
broken N1–H5, C2–C4; formed C3–H5
barrier 1.73 ± 0.03 eV